Easiest calculated reactions found for COC(=O)OCN, by partner (electronic energies, gas phase; relative to separate molecules; products apart, ions in contact; closed-shell steps only; machine-learned potential)

- formic acid → COC(O)(OC=O)OCN (barrier 21.9 ± 0.7 kcal/mol, reaction energy 10.6 ± 0.7 kcal/mol)
- ozone → COC(=O)OC=[NH2+].[O-]OO (barrier 25.2 ± 2.1 kcal/mol, reaction energy 17.2 ± 2.1 kcal/mol)
- formonitrile oxide → C=N.COC(=O)O/C=N\O (barrier 30.0 ± 0.7 kcal/mol, reaction energy -3.1 ± 0.7 kcal/mol)
- phosphaethene → COC(=O)OCNPC (barrier 33.4 ± 0.6 kcal/mol, reaction energy -30.1 ± 0.6 kcal/mol)
- hydroxylamine → COC(=O)NO.NCO (barrier 45.3 ± 0.6 kcal/mol, reaction energy 3.8 ± 0.6 kcal/mol)
- methanethiol → CO.CSC(=O)OCN (barrier 51.9 ± 0.6 kcal/mol, reaction energy 5.4 ± 0.6 kcal/mol)
- ethanol → CCOC(=O)OCN.CO (barrier 54.6 ± 0.7 kcal/mol, reaction energy 1.7 ± 0.7 kcal/mol)
- hydrogen cyanide → COC(=O)OCNC=N (barrier 58.0 ± 0.7 kcal/mol, reaction energy -11.1 ± 0.6 kcal/mol)
- phosphine → COC(O)(P)OCN (barrier 58.9 ± 0.6 kcal/mol, reaction energy 14.6 ± 0.6 kcal/mol)